Easiest reactions found, calculated (electronic energies, gas phase; products apart, ions in contact; closed-shell steps only; from a machine-learned potential)

From CC/N=C(\CC)C(C)NC

| product | barrier (kJ/mol) | reaction energy (kJ/mol) |
|---|---|---|
| C/C=C(/CC)NCC.C=N | 247 ± 3 | 88 ± 3 |
| CCN[C@]1(CC)[C@H](C)N1C | 282 ± 3 | 59 ± 3 |

From NC[C@](F)(Cl)[C@]1(C=S)O[C@H]1F

| product | barrier (kJ/mol) | reaction energy (kJ/mol) |
|---|---|---|
| NC[C@](F)(Cl)[C@H](C=S)C(=O)F | 216 ± 9 | -138 ± 3 |
| C=N.F[C@@H](Cl)[C@]1(C=S)O[C@H]1F | 351 ± 3 | 110 ± 3 |

From C/C=C(\[C@H](C)N)[C@H](F)S

| product | barrier (kJ/mol) | reaction energy (kJ/mol) |
|---|---|---|
| C/C=C(/C=S)C(C)N.F | 180 ± 3 | 26 ± 3 |

From CNCC(O)(F)CCl

| product | barrier (kJ/mol) | reaction energy (kJ/mol) |
|---|---|---|
| CNCC(=O)CCl.F | 201 ± 2 | 61 ± 2 |
| CNC/C(O)=C\Cl.F | 206 ± 2 | 89 ± 2 |
| CNC/C(F)=C\Cl.O | 351 ± 2 | 124 ± 2 |
| CCl.CNCC(=O)F | 376 ± 2 | 39 ± 2 |
| CNC.O=C(F)CCl | 386 ± 2 | 65 ± 2 |

From C=C=C=COC

| product | barrier (kJ/mol) | reaction energy (kJ/mol) |
|---|---|---|
| C#CC=C.C=O | 215 ± 1 | 26 ± 1 |
| C=C=C(C)C=O | 267 ± 1 | -131 ± 1 |
| C=[O+][CH-]C#CC | 316 ± 1 | 133 ± 1 |

From COCOC(=[NH2+])CN

| product | barrier (kJ/mol) | reaction energy (kJ/mol) |
|---|---|---|
| C[OH+]CO/C(N)=C/N | 205 ± 2 | 203 ± 2 |
| C=O.C=O.NCC=[NH2+] | 253 ± 2 | 163 ± 2 |
| C=O.COC(=[NH2+])CN | 301 ± 3 | 49 ± 2 |
| C.NCC(=[NH2+])OC=O | 392 ± 3 | 36 ± 2 |
| NCC(=[NH2+])COCO | 437 ± 2 | 3 ± 2 |

From C#CNC(=C)C#N

| product | barrier (kJ/mol) | reaction energy (kJ/mol) |
|---|---|---|
| N#CC1=[NH+][C-]=CC1 | 172 ± 2 | 64 ± 2 |
| C#CC#N.C=C=N | 261 ± 2 | 91 ± 2 |
| N#CC1=NC=CC1 | 302 ± 2 | -170 ± 2 |
| C#C[N-]C(=C)C#[NH+] | 364 ± 2 | 233 ± 2 |

From C=CC(C)(F)NN

| product | barrier (kJ/mol) | reaction energy (kJ/mol) |
|---|---|---|
| C=C[C-](C)[NH+]=N.F | 125 ± 2 | 98 ± 2 |
| C/C=C(/C)F.N=N | 223 ± 2 | 88 ± 2 |
| C[C@H]1NN[C@@]1(C)F | 316 ± 2 | 17 ± 2 |